Ring closure (ring of 4), calculated (gas phase, no zero-point energy; closed-shell steps only; from a machine-learned potential)

(reaction energy, barrier; kcal/mol)
- C=[O+]CCl → C1OC[Cl+]1: 26.0 ± 0.3, 27.2 ± 0.3
- C=NC(S)=C=CO → O/C=C1\CN=C1S: -15.7 ± 0.5, 28.3 ± 0.5
- C=C(C=S)C(C)(O)Cl → CC(O)(Cl)C1=CSC1: 0.1 ± 0.6, 30.1 ± 0.6
- C=C(CC)C(=C=N)CF → CCC1=C(CF)C(=N)C1: -3.4 ± 0.6, 35.7 ± 0.6
- C=C/N=C(/C)CF → CC1(CF)CC=N1: 3.1 ± 0.5, 37.9 ± 0.5
- C=C/N=C/F → FC1CC=N1: 9.6 ± 0.3, 38.4 ± 0.4
- C=C/N=C(\F)O[SiH3] → FC1(O[SiH3])CC=N1: 12.1 ± 0.5, 48.5 ± 0.5
- CC1(C)C/C(=C\O)N=CP1 → CC1(C)CC2=N[C@@H](P1)[C@H]2O: 44.8 ± 0.7, 57.5 ± 0.7
- C=NC1=C(C)C(=O)C1=O → CC12CN=C1C(=O)C2=O: 47.8 ± 0.6, 64.3 ± 0.6
- N=CC1=CBCO1 → B1COC2=CNC12: 56.0 ± 0.5, 78.7 ± 0.5